Calculated relative energies of isomers, kcal/mol (gas phase, electronic energies; best shapes found)

N=C1C(=S)C=C[Si@H]2C[C@@H]12 < C=C1[SiH]=CC=C([S-])C1=[NH2+] < NC1=C(S)C=C[SiH]2C=C12 < NC1=C2C[SiH]2C=CC1=S < [NH2+]=C1C([S-])=CC[SiH]2C=C12 < NC#CC/[SiH]=C\C=C=S
0.0, 10.2 ± 2.1, 15.4 ± 0.6, 16.4 ± 0.6, 29.8 ± 0.7, 52.6 ± 0.6

---

C=C1CCCC1N < C1=CNCCCC1 < C#CCCCCN < C=C1CC1CCN
0.0, 1.5 ± 0.5, 30.0 ± 0.5, 34.9 ± 0.5

---

OC#CSCCO < OC1[C]SCCO1 < [O-]C=C=[S+]CCO < O[C]C1OCCS1
0.0, 7.3 ± 0.5, 9.2 ± 0.5, 10.4 ± 0.5

---

C[C@H]1C(=N)C[C@@]1(BCCl)C1=CC1 < CC1=C([BH-](CCl)C2=CC2)CC1=[NH2+] < C=C1[C@@]2(C3(BCCl)CC3)C[C@@]12N
0.0, 9.3 ± 0.8, 9.7 ± 0.8